Calculated reactions, lowest barriers found (gas phase, no zero-point energy; reactants and products apart; closed-shell steps only)

Reactions of C=C(CCN1OC1N)SC
1. C=C(CC=N)SC.NC=O; Ea = 47.0 ± 2.1 kcal/mol, reaction energy -40.7 ± 0.7 kcal/mol
2. C=C(CCNC(N)=O)SC; Ea = 47.1 ± 2.1 kcal/mol, reaction energy -71.7 ± 0.7 kcal/mol
3. C=C(C/C=N/C(N)O)SC; Ea = 50.1 ± 0.7 kcal/mol, reaction energy -41.8 ± 0.7 kcal/mol
4. C=C(C/C=N\C(N)O)SC; Ea = 56.7 ± 0.7 kcal/mol, reaction energy -39.4 ± 0.7 kcal/mol

Reactions of C=C(C)N(COC)CC(P)=S
1. C=C(P)SC/C(C)=N/COC; Ea = 28.0 ± 0.8 kcal/mol, reaction energy -2.8 ± 0.8 kcal/mol  ([3,3] sigmatropic shift)
2. COCN1CC(=S)PCC1C; Ea = 56.8 ± 2.1 kcal/mol, reaction energy -15.4 ± 0.8 kcal/mol
3. C=C1CC(P)(S)CN1COC; Ea = 81.8 ± 0.8 kcal/mol, reaction energy -12.2 ± 0.8 kcal/mol

Reactions of CCC(C)(C=O)/C=C/N
1. C=C.CC(/C=C/N)=C\O; Ea = 58.3 ± 0.6 kcal/mol, reaction energy 30.2 ± 0.6 kcal/mol  (loss of ethylene)
2. CCC(C)(C=O)CC=N; Ea = 65.0 ± 0.6 kcal/mol, reaction energy -0.3 ± 0.6 kcal/mol  ([1,3] hydrogen shift)
3. CC[C@@]1(C)[C@H](O)[C@H]1C=N; Ea = 66.2 ± 0.6 kcal/mol, reaction energy 14.7 ± 0.6 kcal/mol
4. CC.CC(=C=O)/C=C/N; Ea = 77.3 ± 0.6 kcal/mol, reaction energy 20.7 ± 0.6 kcal/mol  (loss of ethane)
5. C[C@@]1(C=O)CC[C@@H]1CN; Ea = 104.8 ± 0.6 kcal/mol, reaction energy 6.1 ± 0.6 kcal/mol

Reactions of CN1C[C@@H]1[C@H](F)CF
1. C=[N+](C)[CH-]C(F)CF; Ea = 45.2 ± 0.6 kcal/mol, reaction energy 18.6 ± 0.6 kcal/mol  (ring opening)
2. CN1CC1/C=C/F.F; Ea = 66.3 ± 0.6 kcal/mol, reaction energy 13.0 ± 0.6 kcal/mol  (loss of hydrogen fluoride)
3. C=NCCC(F)CF; Ea = 67.5 ± 2.1 kcal/mol, reaction energy -13.8 ± 0.6 kcal/mol
4. C=C(F)C1CN1C.F; Ea = 67.9 ± 0.6 kcal/mol, reaction energy 10.2 ± 0.6 kcal/mol  (loss of hydrogen fluoride)
5. C[NH+]1C[C-]1C(F)CF; Ea = 68.2 ± 0.6 kcal/mol, reaction energy 41.4 ± 0.6 kcal/mol  ([1,2] hydrogen shift)
6. C=C(NC)C(F)CF; Ea = 69.6 ± 0.6 kcal/mol, reaction energy -16.4 ± 0.6 kcal/mol

Reactions of CC(=O)[C@@]1(N)C(=S)OC[C@H]1[SiH3]
1. C[C@@H]1O[SiH2][C@@H]2COC(=S)[C@]12N; Ea = 43.5 ± 0.8 kcal/mol, reaction energy -31.9 ± 0.8 kcal/mol
2. CC(=O)[C@@]12N[C@]1(S)OC[C@H]2[SiH3]; Ea = 60.3 ± 0.8 kcal/mol, reaction energy 26.0 ± 0.8 kcal/mol
3. C=C(O)[C@@]1(N)C(=S)OC[C@H]1[SiH3]; Ea = 74.3 ± 0.8 kcal/mol, reaction energy 12.5 ± 0.8 kcal/mol  ([1,3] hydrogen shift)
4. CC(=O)[C@@]1([C@H]([SiH3])CO)NC1=S; Ea = 75.1 ± 0.8 kcal/mol, reaction energy 32.4 ± 0.8 kcal/mol
5. CC(=O)[C@@](N)(C=S)[C@H]([SiH3])C=O; Ea = 80.8 ± 0.8 kcal/mol, reaction energy 15.3 ± 0.8 kcal/mol
6. C=C([SiH3])C(N)(C(C)=O)C(O)=S; Ea = 82.6 ± 0.8 kcal/mol, reaction energy 9.0 ± 0.8 kcal/mol
7. CC(=O)C(=N)C(=S)OCC[SiH3]; Ea = 105.3 ± 0.8 kcal/mol, reaction energy 14.9 ± 0.8 kcal/mol

Reactions of O=C1CN1[SiH3].OC1=CC=NC1
1. O=C1CN=CC1C/C(O)=N\[SiH3]; Ea = 19.7 ± 0.8 kcal/mol, reaction energy -49.4 ± 0.8 kcal/mol
2. O=C1CN1[SiH2]N1C=CC(O)C1; Ea = 27.6 ± 0.8 kcal/mol, reaction energy -36.6 ± 0.8 kcal/mol  (addition)
3. OC1(OC2=CC=NC2)CN1[SiH3]; Ea = 28.4 ± 0.8 kcal/mol, reaction energy -9.8 ± 0.8 kcal/mol  (addition)
4. O=C1CC=NC1.O=C1CN1[SiH3]; Ea = 33.6 ± 0.8 kcal/mol, reaction energy -5.3 ± 0.8 kcal/mol  (hydrogen shift, carried by another molecule)
5. O=C1CN1[SiH2]C1(O)C=CNC1; Ea = 38.6 ± 0.8 kcal/mol, reaction energy -18.7 ± 0.8 kcal/mol  (addition)
6. O=C1[C@@H](N2C=C[C@H](O)C2)N1[SiH3]; Ea = 61.1 ± 0.8 kcal/mol, reaction energy -9.5 ± 0.8 kcal/mol  (addition)